Easiest reactions found, calculated (electronic energies, gas phase; products apart; closed-shell steps only; ±0.7 kcal/mol)

reaction, reaction energy, barrier (kcal/mol)
CCC[C@H](CC)[C@H](C)C#N>>C/C=C\CCC.CC=C=N  50  71
CCC[C@H](CC)[C@H](C)C#N>>CC/C=C\CC.CC=C=N  51  72